Computed reactions and their energies (gas phase, electronic energies; relative to separate molecules; products apart, ions in contact; closed-shell steps only)

Reactions of O=C=C1[C@@H]2C[C@]12N=S
1. C=CC(=C=O)C#[N+][S-]; ΔE -53.5 ± 2.1 kcal/mol

---

Reactions of C[C@@]12C[C@@H]1OCNN2
1. C=N.CC(=N)CC=O; ΔE -19.0 ± 0.6 kcal/mol
2. C=NN[C@]1(C)C[C@@H]1O; ΔE -0.6 ± 0.6 kcal/mol
3. CC1(NNCO)C=C1; ΔE 29.1 ± 0.6 kcal/mol

---

Reactions of BN(/C=C/CP)CO
1. C=[N+]([BH2-]O)/C=C/CP; ΔE -0.2 ± 0.6 kcal/mol  ([1,3] shift of a group)
2. B/N=C\CCP.C=O; ΔE 24.4 ± 0.6 kcal/mol  (loss of formaldehyde)
3. BN(CO)CC1CP1; ΔE 0.9 ± 0.6 kcal/mol
4. BN/C=C/CP.C=O; ΔE 16.3 ± 0.6 kcal/mol  (loss of formaldehyde)

---

Reactions of CCCOC=N.ONCOP
1. CCCOCNPOCNO; ΔE -23.6 ± 0.8 kcal/mol  (addition)
2. CCC.N=CO.[O-]/[NH+]=C/OP; ΔE 19.7 ± 0.8 kcal/mol

---

Reactions of C=C1C[SiH2]CC(C)=C1N
1. CC1=C[SiH2]CC(C)=C1N; ΔE 0.1 ± 0.6 kcal/mol  ([1,5] hydrogen shift)
2. C=C1C[Si@@H]2C[C@H](C)[C@]12N; ΔE 26.8 ± 0.6 kcal/mol
3. C=C1C[SiH2]CC(C)C1=N; ΔE 0.2 ± 0.6 kcal/mol  ([1,3] hydrogen shift)
4. C=C1C[SiH2][C@@H]2[C@H](C)[C@]12N; ΔE 15.5 ± 0.6 kcal/mol

---

Reactions of CO/C([S-])=N\COC(F)(F)F
1. CO.FC(F)(F)O/C=N/[C-]=S; ΔE 29.0 ± 0.8 kcal/mol  (loss of methanol)

---

Reactions of CC(C)(N)CC1NS1
1. CC(C)(N)/C=C/NS; ΔE 0.0 ± 0.6 kcal/mol
2. CC(C)(N)C/C=N/S; ΔE -6.5 ± 0.6 kcal/mol
3. CC(C)(N)CSC=N; ΔE -16.2 ± 0.6 kcal/mol
4. CC(C)=CC1NS1.N; ΔE 15.8 ± 0.6 kcal/mol  (loss of ammonia)

---

Reactions of CCCN(C)C#CCCl
1. C=C=C(Cl)N(C)CCC; ΔE -1.5 ± 0.6 kcal/mol  ([1,3] shift of a group)
2. C=CC.CN=C=CCCl; ΔE 5.7 ± 0.7 kcal/mol  (loss of propene)
3. CN1[C]C(CCl)CCC1; ΔE -7.9 ± 0.6 kcal/mol
4. C=[N+](/[C-]=C/CCl)CCC; ΔE 23.4 ± 0.6 kcal/mol  ([1,4] hydrogen shift)

---

Reactions of C/C([O-])=C/C(=O)CCN
1. CC(=O)C/C([O-])=C/CN; ΔE 14.3 ± 0.6 kcal/mol  ([1,3] hydrogen shift)
2. C/C=C(\[O-])C(=O)CCN; ΔE 17.2 ± 0.6 kcal/mol

---

Reactions of C=C=C(C)/N=C\O
1. C=C/C(C)=N\C=O; ΔE -20.6 ± 0.5 kcal/mol  ([1,5] hydrogen shift)
2. Cc1ncoc1C; ΔE -41.2 ± 0.5 kcal/mol
3. CC1=C(C)N1C=O; ΔE 26.1 ± 0.5 kcal/mol
4. C=C1C(C)=NC1O; ΔE -2.8 ± 0.5 kcal/mol  (ring closure (ring of 4))
5. C#C/C(C)=N\CO; ΔE 9.9 ± 0.5 kcal/mol  ([1,5] hydrogen shift)

---

Reactions of C[C@@]12C[C@@H](CN(O)C1)O2
1. C=C(C)CN(O)CC=O; ΔE 2.2 ± 0.7 kcal/mol
2. C=CCN(O)CC(C)=O; ΔE -1.5 ± 0.6 kcal/mol
3. C[C@]12CN=C[C@H](C1)O2.O; ΔE -21.8 ± 0.6 kcal/mol  (loss of water)
4. C[C@]12C=NC[C@H](C1)O2.O; ΔE -21.6 ± 0.6 kcal/mol  (loss of water)
5. CC1=CN(O)CC(O)C1; ΔE -14.4 ± 0.6 kcal/mol
6. C[C@@]12[CH-][C@@H](CN(O)C1)[OH+]2; ΔE 83.9 ± 0.6 kcal/mol  (hydrogen shift)
7. CC1(C)CC(CN=O)O1; ΔE 12.3 ± 0.6 kcal/mol

---

Reactions of CO[SiH2][C@@]1(C)C[C@@H]1C
1. C=C([SiH2]OC)C(C)C; ΔE -5.8 ± 0.6 kcal/mol